Loss of hydrogen cyanide, calculated (gas phase, no zero-point energy; products apart; closed-shell steps only)

barrier, reaction energy in kJ/mol
- BC(=C=C=C)CN=C → BC(=C)C=C=C.C#N: 172 ± 2, -26 ± 2
- C=NC1CSC(=S)CC1=C → C#N.CC1=CCSC(=S)C1: 173 ± 3, -8 ± 3
- C=N[C@@]1(C)N=COC[C@@H]1C → C#N.CC1=NCOCC1C: 213 ± 3, 47 ± 3
- C=NNCN → C#N.NCN: 249 ± 2, -52 ± 1
- C=NC(CCCC)C(=O)OC → C#N.CCCC/C=C(\O)OC: 259 ± 3, 109 ± 3
- CC(=C=NC#N)C(C)C → C#N.CC(C)=C(C)C#N: 266 ± 3, -56 ± 3
- CC(=C=NC#N)C(C)C → C#N.C=C(C#N)C(C)C: 278 ± 3, -39 ± 3
- C=NC1(OC)CN1C → C#N.CNC[C]OC: 330 ± 4, 207 ± 2